Lowest calculated barriers found (gas phase, electronic energies; products apart; closed-shell steps only)

Start: C[C@H]1[C@@H](CCS)C[C@H]1C
* C/C=C\C.C=CCCS, barrier 292 ± 9 kJ/mol; reaction energy 89 ± 3 kJ/mol  (retro-[2+2] cycloaddition)
* C=S.C[C@H]1[C@@H](C)C[C@H]1C, barrier 376 ± 3 kJ/mol; reaction energy 112 ± 3 kJ/mol
* CC(C)C(C)/C=C/CS, barrier 422 ± 3 kJ/mol; reaction energy -11 ± 3 kJ/mol

---

Start: CC(F)(CC=O)OCP
* C=C(CC=O)OCP.F, barrier 210 ± 3 kJ/mol; reaction energy 85 ± 3 kJ/mol  (loss of hydrogen fluoride)
* C=P.CC(O)(F)CC=O, barrier 232 ± 3 kJ/mol; reaction energy 41 ± 3 kJ/mol
* CC1(F)CCOPCO1, barrier 269 ± 3 kJ/mol; reaction energy -80 ± 3 kJ/mol
* C/C(F)=C/C=O.OCP, barrier 280 ± 3 kJ/mol; reaction energy 87 ± 3 kJ/mol
* C=C(F)OCP.C=CO, barrier 289 ± 3 kJ/mol; reaction energy 159 ± 3 kJ/mol
* CC(F)(/C=C/O)OCP, barrier 292 ± 3 kJ/mol; reaction energy 42 ± 3 kJ/mol  ([1,3] hydrogen shift)
* CC(=O)CC=O.FCP, barrier 309 ± 3 kJ/mol; reaction energy 53 ± 3 kJ/mol
* C=C(F)CC=O.OCP, barrier 315 ± 3 kJ/mol; reaction energy 113 ± 3 kJ/mol

---

Start: COP(=O)(OC)OCOC(F)(F)F
* C=O.COP(=O)(OC)OC(F)(F)F, barrier 274 ± 4 kJ/mol; reaction energy 80 ± 4 kJ/mol  (loss of formaldehyde)
* COP1(O)(OCOC(F)(F)F)CO1, barrier 298 ± 4 kJ/mol; reaction energy 197 ± 4 kJ/mol
* COP1(=O)OCCO1.OC(F)(F)F, barrier 352 ± 4 kJ/mol; reaction energy 4 ± 4 kJ/mol
* CO[PH](=O)OC.O=COC(F)(F)F, barrier 386 ± 4 kJ/mol; reaction energy 130 ± 4 kJ/mol
* C=O.CO[PH](=O)OCOC(F)(F)F, barrier 450 ± 4 kJ/mol; reaction energy 188 ± 4 kJ/mol  (loss of formaldehyde)

---

Start: CC1=COBN(C)C1
* CC1=CO[BH2-][N+](C)=C1, barrier 265 ± 2 kJ/mol; reaction energy 104 ± 2 kJ/mol  (hydrogen shift)
* C=NBOCC(=C)C, barrier 350 ± 9 kJ/mol; reaction energy 119 ± 2 kJ/mol
* C[C@H]1CN2BO[C@@H]1C2, barrier 564 ± 4 kJ/mol; reaction energy 70 ± 2 kJ/mol
* CNB1CC(C)=CO1, barrier 578 ± 9 kJ/mol; reaction energy -36 ± 2 kJ/mol